Calculated reactions, lowest barriers found (gas phase, electronic energies; reactants and products apart; from a machine-learned potential, ±0.4 kcal/mol)

From C#CC(F)F.P
→ C=C(P)C(F)F: barrier 49.0 kcal/mol, ΔE = -43.9 kcal/mol
→ F.FC=C=C=[PH3]: barrier 91.2 kcal/mol, ΔE = 44.6 kcal/mol

From C#CCF.P
→ C=C(P)CF: barrier 49.1 kcal/mol, ΔE = -40.2 kcal/mol
→ FC/C=C/P: barrier 49.9 kcal/mol, ΔE = -40.3 kcal/mol
→ C#CC.FP: barrier 84.6 kcal/mol, ΔE = -24.6 kcal/mol

From C#CC(N)=O.P
→ C=C=C(N)OP: barrier 49.0 kcal/mol, ΔE = -3.1 kcal/mol
→ NC(=O)/C=C/P: barrier 49.9 kcal/mol, ΔE = -42.4 kcal/mol
→ C#CC(N)(O)P: barrier 50.9 kcal/mol, ΔE = 4.3 kcal/mol

From C#CCN.P
→ C=C(P)CN: barrier 47.4 kcal/mol, ΔE = -37.9 kcal/mol
→ C#CCNP.[H][H]: barrier 61.8 kcal/mol, ΔE = 9.1 kcal/mol